Calculated reactions, lowest barriers found (gas phase, electronic energies; reactants and products apart; closed-shell steps only; ±0.6 kcal/mol)

**CCOC(C)P.NCS/C=C\F**
  CCO[C@@H](C)P[C@@H](F)CSCN   ΔE = -24.2 kcal/mol, activation energy 72.2 kcal/mol  (addition)

---

**CC(C=S)(CO)OCF**
  C/C(=C/S)CO.O=CF   ΔE = -2.1 kcal/mol, activation energy 38.3 kcal/mol
  C/C(=C/S)OCF.C=O   ΔE = 22.4 kcal/mol, activation energy 38.6 kcal/mol  (loss of formaldehyde)
  CC1(OCF)COSC1   ΔE = 1.4 kcal/mol, activation energy 74.1 kcal/mol
  CC(=C=S)CO.OCF   ΔE = 19.1 kcal/mol, activation energy 75.9 kcal/mol

---

**S=C(Cl)C1CCC=NC1**
  C=NC1CCC=C(Cl)S1   ΔE = 8.0 kcal/mol, activation energy 36.9 kcal/mol  ([3,3] sigmatropic shift)
  S[C@@]1(Cl)[C@H]2CC=CN1C2   ΔE = 27.6 kcal/mol, activation energy 58.4 kcal/mol
  Cl[C@@H]1S[C@@H]2CC[C@H]1C=N2   ΔE = -10.7 kcal/mol, activation energy 58.6 kcal/mol
  C=CC(=S)Cl.C=CN=C   ΔE = 44.3 kcal/mol, activation energy 58.9 kcal/mol  (retro-[4+2] cycloaddition)
  S/C(Cl)=C1/CCC=NC1   ΔE = 5.0 kcal/mol, activation energy 64.6 kcal/mol  ([1,3] hydrogen shift)
  S[C@@]1(Cl)C2=NC[C@H]1CC2   ΔE = 52.5 kcal/mol, activation energy 95.5 kcal/mol